Ring closure (ring of 5), calculated (gas phase, electronic energies)

(barrier, reaction energy; kJ/mol)
C=C(O)O/C=C1\CO1 → OC1=[O+][CH-]C2(CO2)C1: 197 ± 1, 68 ± 8
C=C(S)C(=C=S)N=O → C=C(S)c1[c-][s+]on1: 53 ± 3, -23 ± 2
C=C(C)C(=C=S)/N=C/O → CC1=C(C#[S+])[N-]C(O)C1: 220 ± 9, 149 ± 9
CCC#CNC(=N)O → CCc1[c-][nH+]c(O)[nH]1: 123 ± 2, 53 ± 2